Isomers by computed energy, kJ/mol (gas phase, electronic energies; best shapes found)

CC#C/N=C/C=N < CC=C=NC#CN < CC#CN=C=CN < C=CC#[N+]/[C-]=C\N < C=C=C1N=C1CN
0, 79 ± 2, 84 ± 2, 122 ± 2, 127 ± 2

CC/C=C(\N)C=S < CCCC(=N)C=S < C/C=C/C(N)=C\S < CC/C=C1\NC1S < CC/C=C(\[NH-])C=[SH+] < CC/C=C(\[NH3+])[C-]=S
0, 19 ± 2, 20 ± 2, 138 ± 2, 208 ± 9, 313 ± 9

C=C(C(=O)C(=O)P)C(C)=S < CC(=S)C=C=C(O)C(=O)P < CC1(S)C=C1C(=O)C(O)=P < CC1(S)C=C1C(=O)C(=O)P < C[C@]12C=C1C(=O)[C@@](O)(P)S2
0, 64 ± 3, 140 ± 3, 149 ± 3, 164 ± 3

C=C(CO)C(F)=S < F[C@]12COC[C@H]1S2 < FC(=S)C1COC1 < FC(S)=C1COC1
0, 7 ± 2, 62 ± 2, 108 ± 2

CC1=CSC(=C=CF)C1 < C=C1CSC(=C=CF)C1 < C[C@]12CS[C@@]1(C#CF)C2 < CC1(CS)C=C1C#CF
0, 19 ± 3, 176 ± 3, 273 ± 3

C=C(C)SC(N)=C=O < CC(=S)CC(N)=C=O < CC1(OC#CN)CS1 < C/C(=C/S)OC#CN < C=C(CS)OC#CN
0, 6 ± 2, 158 ± 2, 164 ± 2, 170 ± 2

C=NC#COC(=O)S < C=NC#COC(O)=S < C=NC(=C=O)O[C]S
0, 27 ± 2, 124 ± 2

C=CC(Br)C(N)=C=CBr < C[C@H]1[C@H](Br)[C@@]1(N)C#CBr < N[C@]12[C-]3[Br+][C@@H]3C[C@H]1[C@@H]2Br < C[C@H]1[C@H](Br)[C@@]12[C-]=C(Br)[NH2+]2
0, 71 ± 3, 184 ± 3, 278 ± 3

CCC1=CCCP(O)O1 < CCC(=O)C1CCP1O < CCC(=O)C(CC)P=O < CCC(=O)CCCP=O < CC/C(O)=C1/CCP1O < CC/C(O)=C/C/C=P/O
0, 76 ± 3, 88 ± 3, 94 ± 3, 131 ± 3, 156 ± 3

CC1O/C(=C/S)C1=O < C[C@H]1O[C@H]1C(=O)C=S < C[C@H]1OC(=C=S)[C@@H]1O < CC1C=[O+]/C(=C/[S-])O1 < C[C@H]1O[C@]2(C=S)O[C@H]12
0, 54 ± 2, 99 ± 2, 128 ± 9, 128 ± 2